Calculated reactions, lowest barriers found (electronic energies, gas phase; products apart; closed-shell steps only; from a machine-learned potential, ±2 kJ/mol)

product, barrier, reaction energy (kJ/mol)

Start: CC(=O)PC(=S)Cl
CC(=O)[PH](Cl)=C=S	145	+89  ([1,2] shift of a group)
CC(=O)/P=C(/S)Cl	150	+19  ([1,3] hydrogen shift)
CC(=O)P(Cl)C=S	155	-60
CC(=O)P=C=S.Cl	162	+31  (loss of hydrogen chloride)
C/C(O)=P\C(=S)Cl	173	+26  ([1,3] hydrogen shift)
C=C=O.P=C(S)Cl	196	+126  (loss of ketene)

Start: C=C=C=C(C)C(C)CCl
C=C=C=C(C)C(=C)C.Cl	253	+54  (loss of hydrogen chloride)
CC#C[C@@]1(C)[C@@H](C)[C@@H]1Cl	310	-10
CC#C[C@@]1(C)[C@H](C)[C@@H]1Cl	312	-5
CC#C[C@@]1(C)C[C@H]1CCl	315	-14